Calculated reaction energies (electronic energies, gas phase; products apart; closed-shell steps only; from a machine-learned potential, ±0.6 kcal/mol)

Start: CCO/C(CC)=C(\OC)ON
1. C=C.CCC(=O)C(OC)ON; ΔE +3.1 kcal/mol

---

Start: C=C(NN)OC(PC)SSN
1. C/P=C/SSN.C=C(O)NN; ΔE +12.9 kcal/mol
2. C=C(NN)OC(PC)S(N)=S; ΔE +14.8 kcal/mol

---

Start: C[C@H]1PC[C@H]1N
1. C/C=C\N.C=P; ΔE +28.1 kcal/mol
2. CC1C=CP1.N; ΔE +18.7 kcal/mol
3. C[C@H]1P[C@H]1CN; ΔE +4.4 kcal/mol
4. CPC(C)C=N; ΔE -3.5 kcal/mol
5. CCPCC=N; ΔE -1.9 kcal/mol

---

Start: C=C1CN[C@]1(S)[C@H](C)S
1. C=C1C[NH2+][C@]1([S-])[C@H](C)S; ΔE +13.7 kcal/mol
2. C[C@@H]1S[C@]2(C)CN[C@]12S; ΔE -8.1 kcal/mol
3. C=CC1(S)NCC1=C.S; ΔE +23.2 kcal/mol
4. C=C1CN=C(S)C1C.S; ΔE -11.3 kcal/mol